Lowest calculated barriers found (gas phase, electronic energies; reactants and products apart; closed-shell steps only; from a machine-learned potential)

Start: CNCNC(C)(S)SC
1. CNC[NH2+]C(C)([S-])SC; barrier 122 ± 3 kJ/mol   reaction energy 68 ± 3 kJ/mol  ([1,3] hydrogen shift)
2. CNCNC(C)=S.CS; barrier 132 ± 3 kJ/mol   reaction energy 5 ± 3 kJ/mol  (loss of methanethiol)
3. CNC/N=C(\C)SC.S; barrier 168 ± 3 kJ/mol   reaction energy 40 ± 3 kJ/mol  (loss of hydrogen sulfide)
4. C=NC(C)(S)SC.CN; barrier 208 ± 3 kJ/mol   reaction energy 71 ± 3 kJ/mol  (loss of methylamine)

* * *

Start: C/C(O)=C1/NO1.OC1(CCl)CO1
1. C=C(O)C1(CC(O)(O)CCl)NO1; barrier 203 ± 4 kJ/mol   reaction energy -243 ± 4 kJ/mol

* * *

Start: C1=C[C@H]2C[C@@H]1C2.O=C1NNN1
1. C1[C@H]2C[C@H](C2)[C@@H]1OC1=NNN1; barrier 125 ± 4 kJ/mol   reaction energy -70 ± 3 kJ/mol  (addition)
2. O=C1NNN1[C@@H]1C[C@H]2C[C@@H]1C2; barrier 184 ± 3 kJ/mol   reaction energy -156 ± 3 kJ/mol  (addition)
3. O=C1NN([C@@H]2C[C@H]3C[C@@H]2C3)N1; barrier 268 ± 3 kJ/mol   reaction energy -161 ± 3 kJ/mol  (addition)
4. NNNC(=O)[C@]12C=C[C@H](C1)C2; barrier 330 ± 3 kJ/mol   reaction energy -114 ± 3 kJ/mol
5. OC1([C@@H]2[C@@H]3C=C[C@H]2C3)NNN1; barrier 351 ± 3 kJ/mol   reaction energy 10 ± 3 kJ/mol  (addition)

* * *

Start: N#CC[Si@]12C[C@H]1C2
1. C=C[Si](=C)CC#N; barrier 215 ± 2 kJ/mol   reaction energy 21 ± 2 kJ/mol

* * *

Start: CB1CC(C)O1.N/C(F)=C/N=O
1. CB(N)OC(C)C/C(F)=C\N=O; barrier 156 ± 4 kJ/mol   reaction energy -205 ± 4 kJ/mol

* * *

Start: NC1(N)COC1
1. N.N=C1COC1; barrier 244 ± 2 kJ/mol   reaction energy 65 ± 2 kJ/mol  (loss of ammonia)
2. C=C(N)N.C=O; barrier 284 ± 9 kJ/mol   reaction energy 11 ± 2 kJ/mol  (retro-[2+2] cycloaddition)
3. [CH2-][OH+]CC(=N)N; barrier 300 ± 2 kJ/mol   reaction energy 276 ± 2 kJ/mol